Easiest reactions found, calculated (gas phase, no zero-point energy; reactants and products apart; closed-shell steps only)

Reactant: On1[nH]soc(Cl)c1CF
Product: NSO/C(Cl)=C(/CF)N=O
Barrier: 44.1 ± 0.7 kcal/mol
Reaction energy: -17.4 ± 0.7 kcal/mol

Reactant: On1[nH]soc(Cl)c1CF
Product: O=C(Cl)C(CF)[N+](=O)N[S-]
Barrier: 51.4 ± 0.7 kcal/mol
Reaction energy: -23.2 ± 0.7 kcal/mol

Reactant: C[C@H]1CCO[Si@@]1(C)O
Product: C.CC1CCO[Si]1=O
Barrier: 64.9 ± 0.6 kcal/mol
Reaction energy: 38.8 ± 0.6 kcal/mol

Reactant: C[C@H]1CCO[Si@@]1(C)O
Product: [CH2-][Si@@]1(O)[OH+]CC[C@@H]1C
Barrier: 72.8 ± 0.6 kcal/mol
Reaction energy: 68.7 ± 0.6 kcal/mol

Reactant: C[C@H]1CCO[Si@@]1(C)O
Product: C[C@@H](CC=O)[Si@H](C)O
Barrier: 77.9 ± 0.6 kcal/mol
Reaction energy: 39.5 ± 0.6 kcal/mol

Reactant: C[C@H]1CCO[Si@@]1(C)O
Product: C=CC(C)[Si](C)(O)O
Barrier: 81.8 ± 0.6 kcal/mol
Reaction energy: 2.3 ± 0.6 kcal/mol

Reactant: COC1=C=NC(Cl)=CC1
Product: C=C/C(Cl)=N\C#COC
Barrier: 32.8 ± 0.6 kcal/mol
Reaction energy: 1.2 ± 0.6 kcal/mol

Reactant: COC1=C=NC(Cl)=CC1
Product: CO[C]C1=NC(Cl)=CC1
Barrier: 35.9 ± 0.7 kcal/mol
Reaction energy: -0.4 ± 0.6 kcal/mol

Reactant: COC1=C=NC(Cl)=CC1
Product: COc1ccc(Cl)nc1
Barrier: 38.2 ± 0.7 kcal/mol
Reaction energy: -74.3 ± 0.6 kcal/mol

Reactant: COC1=C=NC(Cl)=CC1
Product: CC1=NC(Cl)=CCC1=O
Barrier: 39.2 ± 0.7 kcal/mol
Reaction energy: -67.8 ± 0.6 kcal/mol

Reactant: COC1=C=NC(Cl)=CC1
Product: [C-]#[N+]/C(Cl)=C\C=C\OC
Barrier: 44.7 ± 0.7 kcal/mol
Reaction energy: -22.0 ± 0.6 kcal/mol

Reactant: COC1=C=NC(Cl)=CC1
Product: COC1=CCC(Cl)=N[C]1
Barrier: 48.3 ± 0.7 kcal/mol
Reaction energy: 5.5 ± 0.7 kcal/mol

Reactant: C=C=CC(C)=C(CC)CC
Product: C=C1C=C(C)C1(CC)CC
Barrier: 38.4 ± 0.5 kcal/mol
Reaction energy: -6.3 ± 0.5 kcal/mol

Reactant: C=C=CC(C)=C(CC)CC
Product: C=C/C=C(C)\C(=C/C)CC
Barrier: 65.8 ± 0.4 kcal/mol
Reaction energy: -14.0 ± 0.4 kcal/mol

Reactant: CNC(C)CNC[SiH2]C
Product: CNC(C)C[NH2+]C[SiH-]C
Barrier: 59.6 ± 0.6 kcal/mol
Reaction energy: 48.5 ± 0.6 kcal/mol

Reactant: CNC(C)CNC[SiH2]C
Product: CC[SiH2]NCC(C)NC
Barrier: 79.6 ± 0.7 kcal/mol
Reaction energy: -18.6 ± 0.6 kcal/mol

Reactant: CNC(C)CNC[SiH2]C
Product: C.C/N=C/CNC[SiH2]C
Barrier: 84.0 ± 2.1 kcal/mol
Reaction energy: 14.2 ± 0.6 kcal/mol

Reactant: BN1CC1N=O.N/N=C1\NOS1
Product: BN1C[C@H]1N([O-])[C@@]1(N=[NH2+])NOS1
Barrier: 10.3 ± 0.9 kcal/mol
Reaction energy: 6.0 ± 0.9 kcal/mol

Reactant: CCC1(C)CNC1=C=O
Product: CCC1(C)CC(=O)C1=N
Barrier: 46.9 ± 2.1 kcal/mol
Reaction energy: -25.7 ± 0.6 kcal/mol

Reactant: CCC1(C)CNC1=C=O
Product: CC/C(C)=C1\NCC1=O
Barrier: 52.6 ± 2.1 kcal/mol
Reaction energy: -19.3 ± 0.6 kcal/mol

Reactant: FC1NOCO1.O=C=CC(Br)Br
Product: O/C(=C\C(Br)Br)N1OCOC1F
Barrier: 24.2 ± 0.9 kcal/mol
Reaction energy: -17.5 ± 0.8 kcal/mol

Reactant: FC1NOCO1.O=C=CC(Br)Br
Product: O=C(CC(Br)Br)N1OCOC1F
Barrier: 38.4 ± 0.8 kcal/mol
Reaction energy: -35.7 ± 0.8 kcal/mol